Calculated reaction energies (gas phase, electronic energies; reactants and products apart; ±0.6 kcal/mol)

[BrH:3].[O-][N+](C1=[CH:1]CC1)=[O:2] → [O-]/[N+](=C1\CC[CH:1]1[Br:3])[OH:2] (addition): broken Br3-H4; formed C1-Br3, O2-H4; ΔE -11.3 kcal/mol

O=[N+]([O-])[C:2]1=[CH:1]CC1.[BrH:3] → O=[N+]([O-])[C@H:2]1CC[C@@H:1]1[Br:3] (addition): broken Br3-H4; formed C1-Br3, C2-H4; ΔE -26.4 kcal/mol

O=[N+:1](C1=CCC1)[O-:2].[BrH:3] → O=[N:1]C1=CCC1.[OH:2][Br:3] (exchange): broken N1-O2, Br3-H4; formed O2-Br3, O2-H4; ΔE +27.8 kcal/mol


OCC[C:2]1=[CH:1]CC1.[BrH:3] → OCC[C:2]1([Br:3])CC[CH2:1]1 (addition): broken Br3-H4; formed C1-H4, C2-Br3; ΔE -24.0 kcal/mol

OCC[C:2]1=[CH:1]CC1.[BrH:3] → OCC[C@H:2]1CC[C@@H:1]1[Br:3] (addition): broken Br3-H4; formed C1-Br3, C2-H4; ΔE -24.0 kcal/mol